Calculated reaction energies (gas phase, no zero-point energy; products apart; ±0.6 kcal/mol)

reaction, reaction energy (kcal/mol)
O=C=C(Cl)C1=COCC1=O -> O=C1COC2C(=O)C(Cl)=C12 | 24.5
O=C=C(Cl)C1=COCC1=O -> O=C=C(Cl)c1cocc1O | 8.7
CN[C@]1(F)C[C@H](O)C1=O -> CN[C@]1(F)C[C@@]1(O)C=O | 5.4
CN[C@]1(F)C[C@H](O)C1=O -> C/N=C1/CC(O)C1=O.F | 12.1
CN[C@]1(F)C[C@H](O)C1=O -> CNC1=CC(O)C1=O.F | 8.2
CN[C@]1(F)C[C@H](O)C1=O -> CN1[C@@]2(O)[C@@H](O)C[C@@]12F | 26.8
CN[C@]1(F)C[C@H](O)C1=O -> CNC1(F)CC(O)=C1O | 6.4
C=C(C)OC(=N)N -> CC(C)=O.N#CN | 4.6
C=C(C)OC(=N)N -> C=C(C)NC(N)=O | -21.2
C=C(C)OC(=N)N -> C#CC.NC(N)=O | 11.7
C=C(C)OC(=N)N -> C=C=C.NC(N)=O | 13.0
C=C(C)OC(=N)N -> C=C(C)O.N=C=N | 19.1
C=C(C)OC(=N)N -> C=C(C)O.N#CN | 15.6
C=C(C)OC(=N)N -> CC(=O)CC(=N)N | -14.1